Calculated barriers (electronic energies, gas phase; closed-shell steps only; machine-learned potential)

C=CC(C=O)C(=C)C
* C=C(C)C1(C=O)CC1, barrier 2.53 ± 0.02 eV
* C=C[C@H]1C(=C)C[C@H]1O, barrier 2.60 ± 0.01 eV
* C=C[C@]1(C=O)C[C@@H]1C, barrier 2.63 ± 0.01 eV
* C=C/C(=C/O)C(=C)C, barrier 2.87 ± 0.01 eV  ([1,3] hydrogen shift)
* C=C1CCCC1C=O, barrier 2.90 ± 0.09 eV

C#CC(C=O)/C=C/CF
* C=C1[C@H](/C=C/F)[C@@H]1C=O, barrier 2.44 ± 0.03 eV
* FC/C=C/c1ccoc1, barrier 2.46 ± 0.03 eV
* O=CC1=CC(CF)C=C1, barrier 2.59 ± 0.03 eV
* FC/C=C/C1=C=COC1, barrier 2.72 ± 0.03 eV
* C#CC(/C=C/CF)=C/O, barrier 2.86 ± 0.03 eV  ([1,3] hydrogen shift)
* C#C/C(C=O)=C\C=C.F, barrier 3.08 ± 0.03 eV  (loss of hydrogen fluoride)
* C#C/C(C=O)=C/C=C.F, barrier 3.15 ± 0.03 eV  (loss of hydrogen fluoride)
* C#CC(C=O)C=C=C.F, barrier 3.34 ± 0.03 eV  (loss of hydrogen fluoride)

C=C/C=C/C(C=O)NC(C)=O
* C=C/C=C/C(C=O)/N=C(\C)O, barrier 2.10 ± 0.03 eV  ([1,3] hydrogen shift)

CS/C=C/C(S)C=O
* CS/C=C/[C@H]1S[C@H]1O, barrier 1.70 ± 0.02 eV
* C/[S+]=C/C=C(/S)C[O-], barrier 2.19 ± 0.03 eV  ([1,2] hydrogen shift)
* CSC1CC(S)=CO1, barrier 2.39 ± 0.02 eV
* CSC[C@H]1S[C@H]1C=O, barrier 2.40 ± 0.02 eV
* CS/C=C/C(S)=C/O, barrier 2.83 ± 0.03 eV  ([1,3] hydrogen shift)
* C=O.CS/C=C/C=S, barrier 3.08 ± 0.02 eV  (loss of formaldehyde)

NC(=O)C(C=O)/C=C/CF
* N=C=O.O=C/C=C/CCF, barrier 2.39 ± 0.03 eV  (loss of isocyanic acid)
* N=C=O.O=C/C=C\CCF, barrier 2.42 ± 0.03 eV  (loss of isocyanic acid)
* N=C1O[C@H](O)[C@@H]1/C=C/CF, barrier 2.70 ± 0.03 eV
* O=C[C@H]1C[C@@H](CF)NC1=O, barrier 3.35 ± 0.03 eV
* N=C1O[C@H](CF)C[C@H]1C=O, barrier 3.65 ± 0.03 eV

C#C/C=C/C(C=O)CC=C
* C#CC(/C=C/C=O)CC=C, barrier 1.40 ± 0.02 eV  ([3,3] sigmatropic shift)
* C=CCC1C=C=C=COC1, barrier 3.97 ± 0.02 eV

N/C=C/C(N)C=O
* N.N=C/C=C/C=O, barrier 2.70 ± 0.02 eV  (loss of ammonia)
* N=CCC(N)C=O, barrier 2.81 ± 0.02 eV  ([1,3] hydrogen shift)
* N/C=C/C(N)=C\O, barrier 3.09 ± 0.02 eV  ([1,3] hydrogen shift)
* N/C=C/[C@H]1N[C@@H]1O, barrier 3.29 ± 0.09 eV
* NC[C@H]1N[C@H]1C=O, barrier 3.77 ± 0.02 eV

O=CC(S)/C=C\c1ccc(C(F)(F)F)cc1
* C=O.FC(F)(F)c1ccc(/C=C\C=S)cc1, barrier 3.08 ± 0.05 eV  (loss of formaldehyde)